Computed reactions and their energies (gas phase, no zero-point energy; products apart; closed-shell steps only; from a machine-learned potential, ±0.6 kcal/mol)

Start: CC/N=C(/C)[SiH3]

| product | reaction energy (kcal/mol) | kind |
|---|---|---|
| C=C([SiH3])NCC | 0.6 | [1,3] hydrogen shift |
| C/C=N/C(C)=[SiH2].[H][H] | 48.2 | loss of hydrogen |
| C/C=N/CC[SiH3] | -2.7 |  |
| C.C=NC(C)=[SiH2] | 37.9 | loss of methane |

Start: CC(N)(S)OCN=C=S

| product | reaction energy (kcal/mol) | kind |
|---|---|---|
| CC([NH3+])([S-])OCN=C=S | 14.3 | [1,3] hydrogen shift |
| CC(N)=S.OCN=C=S | 1.5 |  |
| C=NC(=S)S.CC(N)=O | 4.0 |  |
| CC1(N)OCNC(=S)S1 | -11.7 |  |

Start: C=NCC1CCCCN1C

| product | reaction energy (kcal/mol) | kind |
|---|---|---|
| C=NC[C-]1CCCC[NH+]1C | 54.7 | [1,2] hydrogen shift |